[R]C1=CC(=O)NC1=O with hydrogen cyanide (addition): computed barriers for 8 substituents R (gas phase, electronic energies; relative to separate molecules; lowest routes found; from a machine-learned potential, ±0.8 kcal/mol)

R = allyl: C#N.C=CCC1=CC(=O)NC1=O → C=CCC1=CC(=O)N=C1OC=N

| R | barrier relative to R = H (kcal/mol) | reaction energy (kcal/mol) |
|---|---|---|
| cyano | -1.1 | 15.8 |
| H | 0.0 | 16.1 |
| trimethylsilyl | 0.3 | 15.9 |
| oxiranyl | 0.6 | 16.9 |
| isopropenyl | 0.7 | 16.9 |
| allyl | 0.9 | 16.7 |
| chloromethyl | 1.1 | 16.9 |
| trifluoromethoxy | 3.0 | 19.9 |
(R = H: 33.9 kcal/mol)